Computed reactions and their energies (electronic energies, gas phase; products apart; closed-shell steps only; machine-learned potential, ±3 kJ/mol)

**C=COC(Cl)CNC**

| product | reaction energy (kJ/mol) | kind |
|---|---|---|
| C=CO/C=C\NC.Cl | 68 | loss of hydrogen chloride |
| CC=O.CN/C=C/Cl | 30 | loss of acetaldehyde |
| CC=O.CN/C=C\Cl | 14 | loss of acetaldehyde |
| CNCC(Cl)CC=O | -62 | [1,3] shift of a group |


**CC1=C(C(=O)C#N)CC1**

| product | reaction energy (kJ/mol) | kind |
|---|---|---|
| C=C1CC/C1=C(/O)C#N | 31 | [1,5] hydrogen shift |
| CC1=CC/C1=C(/O)C#N | 33 | [1,5] hydrogen shift |


**CCC(=O)[C@H](C)[C@@H](C)CBr**

| product | reaction energy (kJ/mol) | kind |
|---|---|---|
| Br.C=C(C)C(C)C(=O)CC | 83 | loss of hydrogen bromide |
| C/C=C(\O)CC.C=CCBr | 157 |  |


**CC(=O)C1CC(Cl)=C(O)S1**

| product | reaction energy (kJ/mol) | kind |
|---|---|---|
| CC1=CCC(Cl)(C(O)=S)O1 | 19 | [3,3] sigmatropic shift |
| CC(=O)C/C=C(/Cl)C(O)=S | 28 |  |
| C=C1O[S+]2[C-](O)C(Cl)CC12 | 208 |  |
| CC(=O)C(S)CC(Cl)=C=O | 75 |  |
| CC=O.Oc1sccc1Cl | 56 | loss of acetaldehyde |
| C/C(O)=C1\CC(Cl)=C(O)S1 | 37 | [1,3] hydrogen shift |
| C/C(O)=C/C=C(/Cl)C(O)=S | 45 |  |
| C=C(O)C1CC(Cl)=C(O)S1 | 50 | [1,3] hydrogen shift |
| CC(=O)/C=C\C(Cl)C(O)=S | 29 |  |


**C=C(O)[C@H](C)[C@H](C)/C=C/P**

| product | reaction energy (kJ/mol) | kind |
|---|---|---|
| C[C@@H]1[C@@H](CP)CC(=O)[C@@H]1C | -120 |  |
| CC(=O)[C@H](C)[C@H](C)/C=C/P | -48 | [1,3] hydrogen shift |
| C[C@H]1[C@@H](C)C(O)=C[C@@H]1CP | -73 |  |


**OC(Cl)C=C=NC1=CNC1**

| product | reaction energy (kJ/mol) | kind |
|---|---|---|
| Cl.O=CC=C=NC1=CNC1 | 15 | loss of hydrogen chloride |
| C=C(C=N)N=C=CC(O)Cl | -108 | ring opening |
| OC(Cl)C#CN=C1CNC1 | 34 | [1,5] hydrogen shift |
| O/C(Cl)=C\[C]N=C1CNC1 | 68 | [1,6] hydrogen shift |
| O[C@H](Cl)CC1=N[C@@]12C=NC2 | 4 |  |
| OC(Cl)/C=C/N=C1\C=NC1 | -63 | [1,5] hydrogen shift |